Calculated reaction path (gas phase, no zero-point energy; machine-learned potential, ±0.05 eV)

C=C1C/C(=C/C)OC1=C → C=C=C1CC(=O)C(C)C1 ([3,3] sigmatropic shift)

19
reactant, positions in Å
C -2.577 -1.388 -0.014
C -1.426 -0.729 0.119
C -1.182 0.737 -0.124
C 0.319 0.813 -0.175
C 1.097 1.803 -0.601
C 2.593 1.773 -0.602
O 0.857 -0.362 0.321
C -0.127 -1.306 0.502
C 0.167 -2.521 0.966
H -3.480 -0.877 -0.313
H -2.639 -2.452 0.167
H -1.646 1.097 -1.039
H -1.565 1.329 0.709
H 0.595 2.690 -0.963
H 2.963 0.812 -0.254
H 2.984 1.950 -1.604
H 2.999 2.551 0.045
H 1.184 -2.796 1.193
H -0.621 -3.239 1.119

19
transition state, 2.95 eV above the reactant
C -1.804 -1.128 -0.933
C -1.269 -0.735 0.262
C -1.055 0.736 0.547
C 0.418 0.862 0.228
C 0.850 1.600 -0.879
C 2.250 1.550 -1.371
O 1.182 0.147 0.924
C -0.594 -1.588 1.104
C -0.256 -2.488 1.984
H -2.213 -0.392 -1.611
H -1.848 -2.170 -1.211
H -1.687 1.357 -0.083
H -1.233 0.957 1.599
H 0.148 2.283 -1.340
H 2.783 0.730 -0.897
H 2.270 1.426 -2.455
H 2.782 2.478 -1.147
H 0.784 -2.696 2.202
H -1.010 -3.046 2.530

19
product, -0.04 eV relative to the reactant
C -0.712 0.001 -1.019
C -0.760 -0.353 0.455
C -0.441 0.896 1.238
C 0.409 1.712 0.270
C 0.413 1.041 -1.102
C 1.783 0.400 -1.320
O 1.011 2.717 0.552
C -0.930 -1.548 0.951
C -1.092 -2.749 1.444
H -1.662 0.450 -1.315
H -0.537 -0.870 -1.646
H -1.346 1.474 1.450
H 0.078 0.727 2.177
H 0.236 1.797 -1.866
H 1.961 -0.384 -0.583
H 1.833 -0.050 -2.310
H 2.571 1.145 -1.231
H -0.245 -3.401 1.610
H -2.074 -3.122 1.700

Changing bonds at start, saddle and product (Å; atoms numbered as listed): O7-C8 1.38, 2.49, 4.70; C1-C5 4.90, 3.81, 1.53